[4+2] cycloaddition: 10 computed examples (gas phase, electronic energies; relative to separate molecules; closed-shell steps only; machine-learned potential, ±0.9 kcal/mol)

(barrier, reaction energy; kcal/mol)
- CCc1ccco1.O=C=C=C=CCl → CC[C@@]12C=C[C@@H](O1)/C(=C\Cl)C2=C=O: 6.4, -33.2
- C=CC=C=C=S.NCC1=C(N)N(Br)S1 → NC[C@@]12SN(Br)[C@]1(N)CC=CC2=C=S: 14.3, -55.7
- O=C(P)C1=NC1=S.S=C(Br)N1CN1 → O=C(P)[C@@]12N=C1SS[C@]2(Br)N1CN1: 22.0, -17.9
- CC1=NCP1Br.S=c1nc[nH]o1 → C[C@@]12SC3=N[C@@H](NO3)N1CP2Br: 22.6, 19.4
- CC1CPC1=S.O/N=c1\ccnns1 → C[C@@H]1CP[C@]12SN1N=C[C@H]2/C(=N\O)S1: 22.9, -17.6
- C#C/C(C)=C/S.N=C[C@@H]1[C@H]2O[C@@H]12 → CC1=C=CN[C@@H]([C@H]2[C@@H]3O[C@@H]32)[C@H]1S: 26.8, -11.8
- Brc1ccoc1.N#CSCC=S → S=CCSC1=N[C@@H]2O[C@H]1C=C2Br: 28.8, 4.6
- C=C=C=C1CN1.NN1[SiH2]C1=O → NN1[SiH2][C@@]12CC#C[C@]1(CN1)O2: 31.7, 4.6
- C#CNN(C)O.Clc1cccnc1 → CN(O)NC1=C[C@@H]2C=C[C@@]1(Cl)C=N2: 32.6, -20.4
- C/N=C/C(=N)Cl.C=C1CN=C1N → C/N=C/C1(Cl)CC2=C(N)N(C2)N1: 60.8, 54.1